Calculated reactions, lowest barriers found (gas phase, electronic energies; reactants and products apart; ±4 kJ/mol)

# COc1ccc(CC(N)=O)cc1.F

| product | reaction energy (kJ/mol) | barrier (kJ/mol) | kind |
|---|---|---|---|
| COc1ccc(CC(=N)O)cc1.F | 46 | -2 |  |